[R]C=CC with ozone ([3+2] cycloaddition): calculated barriers against R (gas phase, electronic energies; relative to separate molecules; lowest routes found; machine-learned potential)

R = methoxymethyl: C/C=C/COC.O=[O+][O-] → COC[C@@H]1OOO[C@H]1C

| R | barrier (kcal/mol) | reaction energy (kcal/mol) |
|---|---|---|
| methyl | 1.5 ± 0.8 | -59.3 ± 1.0 |
| dihydroxyboryl | 1.7 ± 0.7 | -58.4 ± 0.6 |
| silyl | 2.7 ± 0.8 | -53.5 ± 1.0 |
| methoxymethyl | 3.0 ± 0.4 | -59.8 ± 0.5 |
| H | 3.6 ± 1.5 | -57.1 ± 1.8 |